Computed reactions and their energies (electronic energies, gas phase; relative to separate molecules; products in contact)

**C=CC=O.O=[O+][O-]**

| product | reaction energy (kJ/mol) | kind |
|---|---|---|
| O=CC1COOO1 | -213 ± 1 | [3+2] cycloaddition |
| C=CC(=O)OOO | -266 ± 1 | addition |
| C=CC1OOOO1 | 41 ± 2 | [3+2] cycloaddition |

**O=C/C=C/CF.O=[O+][O-]**

| product | reaction energy (kJ/mol) | kind |
|---|---|---|
| O=C[C@@H]1OOO[C@H]1CF | -218 ± 3 | [3+2] cycloaddition |
| O=C(/C=C/CF)OOO | -267 ± 3 | addition |

**CS(=O)(=O)/C=C\C=O.O=[O+][O-]**

| product | reaction energy (kJ/mol) | kind |
|---|---|---|
| CS(=O)(=O)[C@@H]1OOO[C@@H]1C=O | -215 ± 3 | [3+2] cycloaddition |
| CS(=O)(=O)/C=C\C(=O)OOO | -257 ± 3 | addition |
| CS(=O)(=O)/C(=C\C=O)OOO | -190 ± 3 | addition |

**CC(=O)/C=C\C=O.O=[O+][O-]**

| product | reaction energy (kJ/mol) | kind |
|---|---|---|
| CC(=O)[C@@H]1OOO[C@@H]1C=O | -212 ± 2 | [3+2] cycloaddition |

**O=C/C=C\C1CC1.O=[O+][O-]**

| product | reaction energy (kJ/mol) | kind |
|---|---|---|
| O=C[C@@H]1OOO[C@@H]1C1CC1 | -215 ± 2 | [3+2] cycloaddition |
| C(=C/C1OOOO1)/C1CC1 | 44 ± 2 | [3+2] cycloaddition |

**O=C/C=C\S.O=[O+][O-]**

| product | reaction energy (kJ/mol) | kind |
|---|---|---|
| O=C[C@@H]1OOO[C@@H]1S | -190 ± 2 | [3+2] cycloaddition |
| O=C/C=C\[S+]=O.[O-]O | -177 ± 9 |  |
| O=C(/C=C\S)OOO | -268 ± 2 | addition |

**C#C/C=C\C=O.O=[O+][O-]**

| product | reaction energy (kJ/mol) | kind |
|---|---|---|
| C#C[C@@H]1OOO[C@@H]1C=O | -191 ± 2 | [3+2] cycloaddition |
| O=C/C=C\C1=COOO1 | -260 ± 2 | [3+2] cycloaddition |
| C#C/C(=C\C=O)OOO | -180 ± 2 | addition |

**O=C/C=C/c1ccc(C(F)(F)F)cc1.O=[O+][O-]**

| product | reaction energy (kJ/mol) | kind |
|---|---|---|
| O=C/C=C/C1=C[C@@H]2OOO[C@]2(C(F)(F)F)C=C1 | -86 ± 5 | cycloaddition |
| O=C/C(=C/c1ccc(C(F)(F)F)cc1)OOO | -197 ± 5 | addition |